Computed reactions, easiest found (gas phase, electronic energies; products apart; ±0.5 kcal/mol)

product, barrier, reaction energy (kcal/mol)

# C=CC12CCN(C1=C)C(=O)O2
C=CC1=C2COC(=O)N2CC1	42.5	-24.4  ([1,3] shift of a group)
C#CN1CC/C(=C/C)OC1=O	70.3	13.4
C#CC1(C=C)CCN=C(O)O1	89.8	20.8
O=C1OC23CCC=C2N1CC3	107.4	-9.0

# CC/C(C)=C(\O)NC
CC/C(C)=C(\[O-])[NH2+]C	35.6	20.2  ([1,3] hydrogen shift)
C.C=C(C)C(=O)NC	57.2	-7.0  (loss of methane)
CCC(C)=C=NC.O	65.9	19.7  (loss of water)

# C[C@H](O)[Si@H](C)O
CC[Si](C)(O)O	53.8	-50.5
C[C@@H]1O[Si@@]1(C)O.[H][H]	58.8	15.7  (loss of hydrogen)
C.C[C@@H]1O[Si@@H]1O	62.4	13.1  (loss of methane)
C=C[SiH](C)O.O	67.7	10.3  (loss of water)
C.CC(O)[SiH]=O	68.2	43.7  (loss of methane)
C=[SiH]C(C)O.O	77.8	78.2  (loss of water)
CC(=O)[SiH](C)O.[H][H]	88.8	23.0  (loss of hydrogen)